Loss of hydrogen cyanide: 6 computed examples (gas phase, no zero-point energy; products apart; closed-shell steps only; ±2 kJ/mol)

reaction energy in kJ/mol
C#CC(N=C)C(C)(C)N=C=C | C#N.C=C=CC(C)(C)N=C=C | +1
C=NC1(F)C(=C)CC1=N | C#N.CC1=C(F)C(=N)C1 | +6
C/C=C\C(C)(C=N)CC#N | C#N.CC/C=C(/C)CC#N | +31
C=C/C(N=C)=C(\C)Cl | C#N.CC=C=C(C)Cl | +68
CC(C#N)C1=CC1 | C#N.CC=C1C=C1 | +142
CC(C)CC(C)C#N | C#N.C/C=C/C(C)C | +127